Calculated reaction energies (gas phase, electronic energies; products apart; closed-shell steps only; machine-learned potential, ±0.6 kcal/mol)

reaction, reaction energy (kcal/mol)
COCCN(C)/C=C/S>>COCCN(C)C1CS1,+0.7
COCCN(C)/C=C/S>>C/N=C/CS.C=COC,+12.8
COCCN(C)/C=C/S>>COCCN(C)CC=S,+7.6
COCCN(C)/C=C/S>>CO[C@@H]1[C@H](S)CCN1C,-16.4
CN(/C=C/C(=O)O)CC1CCC1>>C[NH+](C=C=C([O-])O)CC1CCC1,+59.8
CN(C)CN(C)/C=C/P(C)C>>[CH2-][NH+](C)CN(C)/C=C/P(C)C,+60.8
C=CN(C)CC1CCC1>>C=C.C=CCN(C)C=C,+22.8
C=CN(C)CC1CCC1>>C=CN(C)/C=C/CCC,-9.6
C=CN(C)CC1CCC1>>C=CCCCC/C=N/C,-10.8
C=CN(C)CC1CCC1>>CN1CC[C@@H]2CC[C@@H]2C1,-16.6
C/C=C/N(C)Cc1ccc(N)cc1>>C/C=C/N(C)CC1=CCC(=N)C=C1,+26.9
CN(/C=C\[N+](=O)[O-])CCC#N>>CO/[N+]([O-])=C\C=N\CCC#N,+9.9
CSCN(C)/C=C/C1CO1>>CSCN(C)/C=C/CC=O,-20.8
CSCN(C)/C=C/C1CO1>>CSCN(C)/C=C/C(C)=O,-35.1
C/C=C/N(C)CC=O>>CC/C=[N+](C)\C=C/[O-],+10.9
C/C=C/N(C)CC=O>>C=COC(C)/C=N\C,+9.8
C/C=C/N(C)CC=O>>C/C=C/N(C)/C=C/O,+7.3
C/C=C/N(C)CC=O>>C=C=O.CC/C=N/C,+12.3
COCN(C)/C=C/C(=O)OC>>COCN(C)C1C=C(OC)O1,+46.1
COCN(C)/C=C/C(=O)OC>>C=O.COC(=O)/C=C/N(C)C,+14.8
COCN(C)/C=C/C(=O)OC>>C=O.COCN(C)CC=C=O,+48.4
COCN(C)/C=C/C(=O)OC>>C/N=C\C(C)C(=O)OC.C=O,+16.7
COCN(C)/C=C/C(=O)OC>>C=CC(=O)OC.C=NCOC,+29.0
COCN(C)/C=C/C(=O)OC>>C=O.COCN(C)/C=C/[C]O,+83.0
C=C/C=C/N(C)CC(N)=O>>CN(CC(N)=O)C1C=CC1,+16.7
C=C/C=C/N(C)CC(N)=O>>C=CC/C=[N+](C)\C=C(\N)[O-],+24.7
COCCN(C)/C=C/OC(C)=O>>C=C=O.COCCN(C)CC=O,+33.6
COCCN(C)/C=C/OC(C)=O>>C=O.CCN(C)/C=C/OC(C)=O,+8.4
C=CN(C)CC=O>>C/C=[N+](C)\C=C/[O-],+8.6
C=CN(C)CC=O>>CN1CCC(=O)C1,-20.2
C=CN(C)CC=O>>C=COC/C=N/C,+8.5
C=CN(C)CC=O>>C=COC/C=N\C,+11.7
C=CN(C)CC=O>>C=CN=C.C=CO,+23.6
C=CN(C)CC=O>>C=C=NC.C=CO,+28.5
C=CN(C)CC=O>>C/C=N\C.C=C=O,+14.3